Computed reactions and their energies (gas phase, no zero-point energy; reactants and products apart; closed-shell steps only; machine-learned potential)

From C[C@@H]1C(N=O)=CCN[C@@H]1O
* CC(C=O)/C(=C\CN)N=O, reaction energy 12.8 ± 0.7 kcal/mol
* C[C@@H]1/C(=N/[O-])CC=[NH+][C@@H]1O, reaction energy 30.7 ± 2.1 kcal/mol
* CC1C=NCC=C1N=O.O, reaction energy 10.4 ± 0.7 kcal/mol
* C/C=C(/CCNC=O)N=O, reaction energy -5.3 ± 0.7 kcal/mol
* C[C@@H]1/C(=N/O)[C@H]2CN[C@@H]1O2, reaction energy -12.1 ± 0.7 kcal/mol
* C[C@@H]1/C(=N\O)[C@H]2CN[C@@H]1O2, reaction energy -12.5 ± 0.7 kcal/mol
* C[C@@H]1[C@H](N=O)[C@@H]2CN2[C@@H]1O, reaction energy 22.5 ± 0.7 kcal/mol

---

From C#CCOC1=C(N=S)C1C
* C#CCO/C(C#[N+][S-])=C/C, reaction energy -43.6 ± 2.1 kcal/mol
* C#CCOC1=C(C)C/1=N\S, reaction energy -17.7 ± 2.1 kcal/mol
* C=C=C[C@@]1(N=S)C(=O)[C@H]1C, reaction energy -28.9 ± 2.1 kcal/mol
* C#CCOC1=CC/1=N\SC, reaction energy -13.1 ± 2.1 kcal/mol

---

From OC#CCC/C=N\O
* C=C=C(O)N(O)C=C, reaction energy 8.1 ± 0.6 kcal/mol
* [O-]/[NH+]=C\CCC#CO, reaction energy 8.0 ± 0.6 kcal/mol
* O=C=CCC/C=N\O, reaction energy -29.4 ± 0.6 kcal/mol
* C=C=CO.C=C=NO, reaction energy 33.4 ± 0.6 kcal/mol
* C=CN=O.CC#CO, reaction energy 37.0 ± 0.6 kcal/mol
* OC#CCC[C]NO, reaction energy 41.3 ± 0.6 kcal/mol

---

From CC(=S)C(C)(N)C(O)=S
* C/C(N)=C(/C)S.O=C=S, reaction energy -9.5 ± 0.7 kcal/mol
* C/C([NH3+])=C(/C)[S-].O=C=S, reaction energy 29.3 ± 0.7 kcal/mol
* CC(=S)C(C)(N)C(=O)S, reaction energy -2.5 ± 0.6 kcal/mol
* C[C@@]1(C(O)=S)N[C@@]1(C)S, reaction energy 13.6 ± 0.6 kcal/mol
* C=C(S)C(C)(N)C(O)=S, reaction energy 5.2 ± 0.6 kcal/mol

---

From CC(C)=C1NCCC1=O
* CC(C)=C1[NH2+]CC=C1[O-], reaction energy 44.1 ± 0.6 kcal/mol
* CC(C)=C1NCC=C1O, reaction energy 11.7 ± 0.6 kcal/mol
* CC1(C)OC2=C1NCC2, reaction energy 49.4 ± 0.6 kcal/mol
* CC(C)C1=C([O-])CC=[NH+]1, reaction energy 20.0 ± 0.7 kcal/mol

---

From C1=NN2CC2C1.CCO/C=C/S
* CCO[C@@H](C=S)[C@@H]1C[C@H]2CN2N1, reaction energy -14.7 ± 0.8 kcal/mol
* CCO[C@@H](C=S)[C@H]1C[C@H]2CN2N1, reaction energy -11.8 ± 0.8 kcal/mol
* CCO/C=C/S[C@@H]1C[C@@H]2CN2N1, reaction energy -11.2 ± 0.8 kcal/mol
* CCO[C@@H](C=S)N1CC[C@H]2CN21, reaction energy -8.7 ± 0.8 kcal/mol